ClCCBr with 9 partners: lowest computed barriers found (gas phase, no zero-point energy; relative to separate molecules; products apart, ions in contact; closed-shell steps only; machine-learned potential)

| partner | products | barrier (kJ/mol) | reaction energy (kJ/mol) |
|---|---|---|---|
| nitrone | CN(CBr)OCCCl | 141 ± 3 | -44 ± 2 |
| cyclopentadiene | ClC[C@@H](Br)[C@H]1C=CCC1 | 221 ± 3 | -84 ± 3 |
| ethanol | CCOCCBr.Cl | 217 ± 2 | 8 ± 2 |
| silane | CCCl.[SiH3]Br | 282 ± 2 | -144 ± 1 |
| hydrogen bromide | BrCCBr.Cl | 251 ± 2 | -11 ± 2 |
| 1,3-butadiene | C/C=C\CC(Br)CCl | 215 ± 9 | -99 ± 2 |
| dimethylborane | CB(C)C(Br)CCl.[H][H] | 135 ± 2 | -4 ± 2 |
| phosphaethene | CP.Cl/C=C/Br | 163 ± 2 | 11 ± 2 |
| hydroxylamine | O[NH2+]CCCl.[Br-] | 214 ± 2 | -64 ± 2 |